Calculated reactions, lowest barriers found (electronic energies, gas phase; reactants and products apart; closed-shell steps only)

# C=C(C)C(O)CC
→ C=C.CC(C)=CO: Ea = 59.9 ± 0.3 kcal/mol, ΔE = +24.5 ± 0.3 kcal/mol  (loss of ethylene)
→ CCC1OC1(C)C: Ea = 66.5 ± 0.3 kcal/mol, ΔE = +6.7 ± 0.3 kcal/mol
→ CC[C@H]1C[C@]1(C)O: Ea = 77.9 ± 2.0 kcal/mol, ΔE = +7.5 ± 0.3 kcal/mol
→ C=C(C)C=O.CC: Ea = 88.7 ± 0.3 kcal/mol, ΔE = +10.1 ± 0.3 kcal/mol  (loss of ethane)
→ C=CC.CCC=O: Ea = 89.3 ± 0.3 kcal/mol, ΔE = +15.5 ± 0.3 kcal/mol  (loss of propene)


# C1CC2=C(O1)S2.C=C(S)C(O)O
→ OC(O)C(=S)C[C@]12OCC[C@H]1S2: Ea = 0.8 ± 0.8 kcal/mol, ΔE = -88.7 ± 0.9 kcal/mol  (addition)


# C=N/C(=C/SC)CCl
→ CSC1CN=C1CCl: Ea = 33.5 ± 0.6 kcal/mol, ΔE = +3.1 ± 0.6 kcal/mol  (ring closure (ring of 4))
→ C=N/C([CH2-])=C/[S+](C)Cl: Ea = 42.4 ± 0.6 kcal/mol, ΔE = +26.8 ± 0.6 kcal/mol  ([1,4] shift of a group)
→ C[N-]C(=C\Cl)/C=[S+]/C: Ea = 65.4 ± 2.1 kcal/mol, ΔE = +50.9 ± 2.1 kcal/mol  ([1,4] hydrogen shift)
→ C.C=N/C(C=S)=C\Cl: Ea = 70.4 ± 2.1 kcal/mol, ΔE = +18.0 ± 0.6 kcal/mol  (loss of methane)
→ C/N=C(/CCl)C1CS1: Ea = 72.6 ± 0.6 kcal/mol, ΔE = -2.8 ± 0.6 kcal/mol


# O=C1[SiH2]CCC1=S
→ S=C1CC[SiH2]1.[C-]#[O+]: Ea = 40.9 ± 0.5 kcal/mol, ΔE = +12.5 ± 0.5 kcal/mol  (loss of carbon monoxide)
→ O=C1[SiH2]CC=C1S: Ea = 55.5 ± 0.5 kcal/mol, ΔE = -11.2 ± 0.5 kcal/mol  ([1,3] hydrogen shift)
→ OC1=[SiH]CCC1=S: Ea = 70.4 ± 0.5 kcal/mol, ΔE = +4.3 ± 0.5 kcal/mol  ([1,3] hydrogen shift)


# CN(C)/C(=C\F)N=C=S
→ CN(C)C1=NC(=S)C1F: Ea = 26.6 ± 0.6 kcal/mol, ΔE = +1.2 ± 0.6 kcal/mol  (ring closure (ring of 4))
→ CN(C)C#CF.N=C=S: Ea = 51.2 ± 0.7 kcal/mol, ΔE = +54.5 ± 0.6 kcal/mol
→ CN1CC(S)=N/C1=C/F: Ea = 72.4 ± 0.6 kcal/mol, ΔE = -6.0 ± 0.6 kcal/mol


# CSC1(C)CCC(C)(C)C1
→ CC1=CCC(C)(C)C1.CS: Ea = 68.2 ± 0.7 kcal/mol, ΔE = +19.9 ± 0.7 kcal/mol  (loss of methanethiol)
→ C=C(C)CCC(C)(C)SC: Ea = 105.6 ± 0.7 kcal/mol, ΔE = +15.9 ± 0.7 kcal/mol
→ CCCC(C)(C)CC(C)=S: Ea = 112.7 ± 2.1 kcal/mol, ΔE = +13.6 ± 0.7 kcal/mol